Lowest calculated barriers found (electronic energies, gas phase; products apart)

# CC1(C)CSSN(N)C1Br
- CC1(C)CS(=S)N(N)C1Br: barrier 34.9 ± 2.1 kcal/mol; energy change 7.6 ± 0.7 kcal/mol  ([1,2] shift of a group)
- CC(C)(C[S-])C(Br)[N+](N)=S: barrier 49.9 ± 2.1 kcal/mol; energy change 47.8 ± 2.1 kcal/mol  (ring opening)
- CC(C)(C=S)C(Br)N(N)S: barrier 61.2 ± 2.1 kcal/mol; energy change 24.5 ± 0.7 kcal/mol
- CC1(C)CSSN([NH3+])[C-]1Br: barrier 69.5 ± 0.7 kcal/mol; energy change 68.5 ± 0.7 kcal/mol  ([1,3] hydrogen shift)
- CC[C@@]1(C)SSN(N)[C@@H]1Br: barrier 92.1 ± 0.7 kcal/mol; energy change 7.6 ± 0.7 kcal/mol

* * *

# COC(C(C)=N)=C(C)C
- C=C(C)/C(OC)=C(/C)N: barrier 44.4 ± 0.7 kcal/mol; energy change 4.4 ± 0.6 kcal/mol  ([1,5] hydrogen shift)
- C=C(C)[C@@]1(OC)N[C@@H]1C: barrier 75.2 ± 2.1 kcal/mol; energy change 15.7 ± 0.6 kcal/mol
- C.C=C(C)C(=C=N)OC: barrier 94.5 ± 0.7 kcal/mol; energy change 33.6 ± 0.6 kcal/mol  (loss of methane)
- C.COC(C#N)=C(C)C: barrier 99.6 ± 0.7 kcal/mol; energy change 3.4 ± 0.6 kcal/mol  (loss of methane)